Isomers, calculated energies in kcal/mol (gas phase, electronic energies; best shapes found; machine-learned potential)

CN/C(C)=C(/C=O)C(C)O  0
C=C(NC)/C(=C\O)C(C)O  12 ± 1
CN[C@@H]1COC=C1[C@@H](C)O  13 ± 1

---

C[SiH]1CC=C(NN)C1  0
C=C/C(=C\[SiH2]C)NN  22 ± 1
C[SiH2]C1CC=C1NN  33 ± 1
C[SiH2][CH-]C1=CC[NH2+]N1  69 ± 1

---

CC1=C[C@@](C)(C(O)O)[C@H](O)C1  0
C/C(=C/C(C)C(O)O)CC=O  8 ± 1
CC(C)=CC(C)(C=O)C(O)O  10 ± 1
C[C@@]12C[C@@H](O1)[C@](C)(C(O)O)C2  17 ± 1

---

C=NC(N)(C=N)SC=O  0
C=N/C(=C/N)NOC=S  36 ± 1
C=NC1(C=N)NOCS1  38 ± 1
C=NC(C=N)(N[O-])[S+]=C  89 ± 2

---

CPO/N=C/N  0
CP/C(N)=N\O  6 ± 1
CP/[N+]([O-])=C/N  8 ± 1
CP(CN)#[N+][O-]  24 ± 2
CPC(N)N=O  25 ± 1
CP1C(N)[NH+]1[O-]  37 ± 1

---

C#CC(=O)NC=O  0
C#CC(=O)OC=N  17 ± 1
C#CC(=O)/C=[NH+]\[O-]  66 ± 1
C#CC(=O)C1NO1  75 ± 1
C#C/C(O)=C1/NO1  94 ± 1